Calculated reactions, lowest barriers found (gas phase, electronic energies; products apart; from a machine-learned potential, ±0.8 kcal/mol)

CCC/N=C(/OC=O)OCC
- C=C.CCCNC(=O)OC=O: ΔE = -3.4 kcal/mol; activation energy 48.4 kcal/mol
- CCCN=C=O.CCOC=O: ΔE = -10.3 kcal/mol; activation energy 66.2 kcal/mol